Calculated reaction path (gas phase, no zero-point energy; from a machine-learned potential, ±3 kJ/mol)

C=CCC(C)(NC)SS → C=CC/C(C)=N/C.SS

22
reactant, positions in Å
C 3.022 -0.992 -0.581
C 2.085 -0.090 -0.875
C 1.294 0.657 0.156
C -0.199 0.291 0.224
C -0.865 1.126 1.299
N -0.793 0.533 -1.066
C -2.188 0.146 -1.227
S -0.188 -1.534 0.716
S -1.964 -1.894 1.660
H 3.570 -1.506 -1.356
H 3.256 -1.240 0.446
H 1.887 0.138 -1.916
H 1.733 0.493 1.139
H 1.332 1.728 -0.060
H -1.907 0.855 1.441
H -0.350 0.994 2.249
H -0.810 2.174 1.003
H -0.247 0.059 -1.772
H -2.361 -0.920 -1.044
H -2.494 0.379 -2.243
H -2.818 0.717 -0.549
H -1.581 -1.658 2.925

22
transition state, 123 kJ/mol above the reactant
C 2.653 -0.851 -1.019
C 2.109 0.364 -0.938
C 1.330 0.836 0.251
C -0.155 0.800 0.091
C -1.013 1.497 1.082
N -0.656 0.103 -0.861
C -2.056 -0.218 -1.083
S 0.059 -2.341 0.965
S -1.757 -1.952 1.906
H 3.211 -1.151 -1.895
H 2.545 -1.563 -0.212
H 2.213 1.060 -1.763
H 1.507 0.180 1.111
H 1.610 1.853 0.534
H -1.632 0.743 1.577
H -0.394 1.995 1.822
H -1.653 2.235 0.599
H 0.017 -0.470 -1.366
H -2.202 -1.248 -0.767
H -2.275 -0.108 -2.141
H -2.688 0.438 -0.498
H -1.358 -1.742 3.171

22
product, 51 kJ/mol relative to the reactant
C 2.902 0.055 -0.672
C 1.956 0.899 -0.261
C 0.838 0.504 0.660
C -0.503 0.611 -0.019
C -0.982 1.988 -0.399
N -1.151 -0.461 -0.251
C -2.441 -0.354 -0.915
S 0.071 -3.388 0.843
S -0.365 -2.844 2.775
H 3.687 0.376 -1.340
H 2.911 -0.977 -0.345
H 1.972 1.925 -0.612
H 0.979 -0.521 0.997
H 0.834 1.160 1.535
H -1.964 2.185 0.032
H -0.293 2.756 -0.056
H -1.083 2.072 -1.482
H -0.407 -2.261 0.254
H -2.845 -1.351 -1.069
H -2.354 0.138 -1.887
H -3.151 0.215 -0.311
H 0.806 -2.272 3.093

Changing bonds at start, saddle and product (Å; atoms numbered as listed): C4-S8 1.89, 3.27, 4.13; N6-H18 1.01, 1.02, 2.01; S8-H18 2.96, 2.99, 1.36


CC(=O)CSCc1cccs1 → C=C1CC=CS1.CC(=O)C=S

21
reactant, positions in Å
C 1.388 -0.805 0.116
S 1.143 -0.332 -1.624
C -0.560 0.275 -1.521
C 1.295 0.331 1.074
C 0.253 0.614 1.916
C 0.487 1.771 2.711
C 1.697 2.346 2.449
S 2.554 1.491 1.239
C -1.471 -0.904 -1.271
C -1.834 -1.775 -2.446
O -1.837 -1.167 -0.144
H 0.660 -1.565 0.391
H 2.377 -1.263 0.132
H -0.642 0.996 -0.711
H -0.758 0.752 -2.478
H -0.642 0.013 1.944
H -0.206 2.158 3.438
H 2.132 3.225 2.895
H -1.045 -2.509 -2.600
H -1.926 -1.190 -3.355
H -2.763 -2.292 -2.232

21
transition state, 205 kJ/mol above the reactant
C 1.794 -1.013 -0.381
S 0.696 -0.052 -2.040
C -0.680 0.601 -1.360
C 1.656 -0.070 0.629
C 0.370 0.194 1.260
C 0.494 1.363 2.151
C 1.670 1.998 2.026
S 2.767 1.222 0.916
C -1.964 -0.117 -1.216
C -1.994 -1.605 -1.455
O -2.965 0.496 -0.886
H 1.193 -1.908 -0.307
H 2.752 -1.136 -0.869
H -0.262 0.496 0.297
H -0.754 1.679 -1.249
H -0.175 -0.672 1.628
H -0.304 1.703 2.792
H 1.986 2.898 2.528
H -1.289 -2.112 -0.795
H -1.687 -1.832 -2.475
H -3.000 -1.969 -1.272

21
product, 176 kJ/mol relative to the reactant
C 2.038 -1.238 0.028
S 0.560 0.118 -2.435
C -0.780 0.799 -1.845
C 1.709 -0.174 0.769
C 0.378 0.052 1.448
C 0.529 1.250 2.338
C 1.691 1.893 2.208
S 2.805 1.178 1.058
C -2.056 0.069 -1.546
C -2.123 -1.413 -1.776
O -2.990 0.711 -1.109
H 1.334 -2.046 -0.107
H 3.009 -1.333 -0.434
H -0.393 0.247 0.692
H -0.830 1.858 -1.605
H 0.066 -0.839 1.994
H -0.259 1.579 2.998
H 1.990 2.789 2.728
H -1.410 -1.917 -1.122
H -1.836 -1.657 -2.797
H -3.130 -1.758 -1.565

Changing bonds at start, saddle and product (Å; atoms numbered as listed): C1-S2 1.82, 2.21, 3.18; C3-H14 1.09, 1.71, 2.62; C5-H14 2.80, 1.19, 1.10


C[C@]12CO[C@H]1[C@@H]2O → CC1(C=O)COC1

15
reactant, positions in Å
C 0.852 -0.610 1.251
C 0.039 0.127 0.240
C -0.655 1.461 0.444
O -1.782 1.056 -0.382
C -1.203 -0.235 -0.547
C 0.099 -0.114 -1.256
O 0.629 -1.342 -1.653
H 1.038 -1.631 0.923
H 0.332 -0.653 2.208
H 1.815 -0.122 1.413
H -0.982 1.621 1.472
H -0.163 2.352 0.056
H -1.834 -1.110 -0.579
H 0.242 0.716 -1.942
H 1.581 -1.312 -1.541

15
transition state, 251 kJ/mol above the reactant
C 0.957 -0.424 1.215
C 0.245 0.206 0.042
C -0.718 1.330 0.397
O -1.854 0.421 0.419
C -1.111 -0.521 -0.364
C 0.689 -0.095 -1.298
O 0.769 -1.372 -1.466
H 1.421 -1.364 0.929
H 0.244 -0.612 2.016
H 1.727 0.252 1.587
H -0.570 1.808 1.363
H -0.849 2.070 -0.397
H -1.411 -0.421 -1.419
H 0.653 0.575 -2.154
H -0.182 -1.650 -0.761

15
product, -100 kJ/mol relative to the reactant
C 1.000 -0.691 0.980
C 0.131 -0.023 -0.058
C -0.541 1.311 0.334
O -1.860 0.785 0.104
C -1.327 -0.519 -0.190
C 0.799 0.070 -1.401
O 1.899 -0.353 -1.649
H 1.290 -1.688 0.653
H 0.466 -0.772 1.925
H 1.913 -0.121 1.141
H -0.386 1.589 1.377
H -0.331 2.167 -0.309
H -1.634 -0.865 -1.178
H 0.196 0.570 -2.183
H -1.606 -1.256 0.563

Changing bonds at start, saddle and product (Å; atoms numbered as listed): C5-C6 1.49, 2.07, 2.52; O7-H15 0.96, 1.22, 4.24; C5-H15 3.15, 1.51, 1.09